Calculated reactions, lowest barriers found (electronic energies, gas phase; products apart, ions in contact; closed-shell steps only)

product, barrier, reaction energy (kcal/mol)

**CC(N)(N=O)ON**
C/C(N)=N\O.N=O	30.2 ± 0.5	+10.2 ± 0.5
CC(=N)N=O.[NH3+][O-]	34.7 ± 0.5	+42.2 ± 0.5
CC(N)=O.NN=O	36.8 ± 2.1	-45.6 ± 0.5
CC(=N)ON.N=O	41.5 ± 0.6	+17.4 ± 2.1
CC1(ON)NN1O	61.2 ± 0.5	+19.5 ± 0.5
**CCN(CN)/N=C(\N)COC**
C=N.CCN/N=C(\N)COC	59.8 ± 0.8	+21.4 ± 0.8
C=C.COCC(N)/N=N/CN	63.5 ± 0.8	+37.9 ± 0.8  (loss of ethylene)
CCN(CN)[N-]/C([NH3+])=C/OC	84.3 ± 0.8	+52.3 ± 0.8  ([1,3] hydrogen shift)
**COC/[O+]=C(\F)C[SiH3]**
C/[O+]=C(\F)C[SiH3].C=O	55.4 ± 0.6	+3.9 ± 0.6  (loss of formaldehyde)
**C=CNC(=N)[S+]1[BH2-]C1C**
CC1[BH2-][S+]1C#N.CC=N	47.7 ± 0.6	+16.4 ± 0.6
C=CN=C=N.CC1[BH2-][SH+]1	50.2 ± 0.6	+23.7 ± 0.6